Isomers, calculated energies in kJ/mol (gas phase, no zero-point energy; best shapes found; ±3 kJ/mol)

CCC1(C)CC(P)=CN1  0
CCC(C)(N)CC#CP  106
CCC(C)(N)CC1=CP1  126
CCC(CN)CC#CP  126
C[C@]1(N)CC[C@H](C#[PH2])C1  256

C=C(CC)SCOC=O  0
C=C1SCO[C@H](O)[C@H]1C  1
C=C(SCO)C(C)C=O  38

CCC(C)CSC(C)=O  0
CCC(C)(CS)C(C)=O  30
CC[C@]1(C)CS[C@@]1(C)O  55

C[C@@H](N)C[C@H](O)C(=O)O  0
CC(CCO)NOC=O  209
C[C@H](C[C@H](O)C=O)NO  235
CC(C/C(O)=C\O)NO  270